[2,3] sigmatropic shift, calculated barrier (electronic energies, gas phase; machine-learned potential)

(barrier; eV)
C=NCS(C)=O → C=NCOSC: 0.80 ± 0.02
CP1CC(CF)C1=S → C=P1(C)S/C1=C/CF: 2.36 ± 0.09
C=NC[N+](=O)[O-] → C=NCON=O: 1.58 ± 0.02
O=[N+]([O-])C1C=COC=C1 → O=NOC1C=CC=CO1: 1.31 ± 0.03
O=[N+]([O-])C/N=C\c1ccncc1 → C=NC(ON=O)c1ccncc1: 1.56 ± 0.04